Computed reactions, easiest found (gas phase, no zero-point energy; reactants and products apart; closed-shell steps only; from a machine-learned potential)

**N[C@@H]1CC2=NC[C@@]1(Cl)C2**

| product | reaction energy (eV) | barrier (eV) |
|---|---|---|
| C=C1CC(Cl)(C=N)CN1 | -1.67 ± 0.03 | 0.79 ± 0.03 |

**NP1[C@@H]2C[C@@H]21**

| product | reaction energy (eV) | barrier (eV) |
|---|---|---|
| C=C/C=P/N | -0.75 ± 0.02 | 1.66 ± 0.02 |
| N=PC1CC1 | -0.27 ± 0.02 | 2.17 ± 0.02 |
| NPC1C=C1 | 1.10 ± 0.02 | 2.78 ± 0.02 |

**C/C(N)=C(\F)Br.CC1C=CCN1**

| product | reaction energy (eV) | barrier (eV) |
|---|---|---|
| CC(=N)[C@@](F)(Br)[C@@H]1CCN[C@H]1C | -1.44 ± 0.04 | 1.63 ± 0.04 |

**C/C(O)=C(/C)CCN**

| product | reaction energy (eV) | barrier (eV) |
|---|---|---|
| C=C(C)C(C)O.C=N | 1.11 ± 0.02 | 2.41 ± 0.02 |
| CC(=O)C(C)CCN | -0.47 ± 0.02 | 2.71 ± 0.03 |
| C=C=C(C)CCN.O | 1.26 ± 0.02 | 3.54 ± 0.02 |
| C.CC(=C=O)CCN | 0.69 ± 0.02 | 3.94 ± 0.03 |

**C=C(CC)CSC#CC**

| product | reaction energy (eV) | barrier (eV) |
|---|---|---|
| C=C(CC)CC(C)=C=S | -0.57 ± 0.03 | 0.92 ± 0.03 |
| CCC1(C(C)=C=S)CC1 | -0.32 ± 0.03 | 2.25 ± 0.03 |
| C=C1CCC(C)[C]SC1 | 0.63 ± 0.03 | 3.00 ± 0.03 |

**C#CC(O)[SiH3].CC1CP(C)O1**

| product | reaction energy (eV) | barrier (eV) |
|---|---|---|
| C#C[C@@H](O)[SiH2]O[C@H](C)CPC | -1.66 ± 0.03 | 0.98 ± 0.03 |
| C[C@@H]1C[C@@H](/C([SiH3])=C\O)P(C)O1 | -2.80 ± 0.03 | 2.54 ± 0.09 |

**CC/C(N=N)=N/C**

| product | reaction energy (eV) | barrier (eV) |
|---|---|---|
| C=N/C(CC)=N\N | -0.32 ± 0.02 | 1.54 ± 0.02 |
| C=[N+]=C(CC)N[NH-] | 0.55 ± 0.02 | 1.93 ± 0.02 |

**CC(N)C12[CH-][S+]1O2.COCC(N)N**

| product | reaction energy (eV) | barrier (eV) |
|---|---|---|
| COC[C@@H](N)NSCC(=O)[C@H](C)N | -1.83 ± 0.04 | 1.84 ± 0.04 |